Computed reactions, easiest found (gas phase, electronic energies; products apart; machine-learned potential, ±3 kJ/mol)

**CN1CC=C(C#CS)OC1**

| product | barrier (kJ/mol) | reaction energy (kJ/mol) | kind |
|---|---|---|---|
| C=CC(=O)C#CS.C=NC | 149 | +90 | retro-[4+2] cycloaddition |
| CN1CC=C(C=C=S)OC1 | 177 | -61 |  |
| C=NCC(C)C(=O)C#CS | 314 | -16 |  |